[1,3] shift of a group, calculated barrier and reaction energy (gas phase, electronic energies; closed-shell steps only)

(barrier, reaction energy; kcal/mol)
BrC1C=COC=C1 | BrC1C=CC=CO1 | 22.8 ± 0.5 | 0.6 ± 0.5
C[SiH]1CCCC(=O)C1 | C=C1CCC[SiH](C)O1 | 36.8 ± 0.6 | -10.2 ± 0.6
CCN1C/C1=C\SC | C=C1C(SC)N1CC | 37.9 ± 2.1 | -0.7 ± 0.6
C[Si@H]1NCO[C@H]1C#N | C[SiH]1N=C=COCN1 | 51.2 ± 0.6 | 18.1 ± 0.6
O=[N+]([O-])NCCCCBr | N=[N+]([O-])OCCCCBr | 72.5 ± 0.6 | 14.4 ± 0.6
CS(=O)(=O)/C=N/CO | CN(C=S(=O)=O)CO | 72.9 ± 0.6 | 13.6 ± 0.6
CCCCP(=O)(OC)OC | C=P(OC)(OC)OCCC | 101.8 ± 0.7 | 51.2 ± 0.7